Computed reactions and their energies (electronic energies, gas phase; products apart; machine-learned potential, ±0.8 kcal/mol)

From C=CCC(=O)O/N=C/OC(C)=O

| product | reaction energy (kcal/mol) |
|---|---|
| C=CCC(=O)O.CC(=O)OC#N | -20.9 |